Calculated reaction path (electronic energies, gas phase; machine-learned potential, ±0.03 eV)

C=NC1=C[C@@](N)(Cl)[C@@H](C)O1 → C=NC1=CC(=N)C(C)O1.Cl (loss of hydrogen chloride)

Start (Å)
C -2.077 -0.166 2.713
N -2.242 0.341 1.552
C -1.206 0.214 0.644
C -1.168 0.743 -0.586
C 0.173 0.469 -1.161
N 0.201 0.084 -2.525
Cl 1.195 2.020 -0.899
C 0.669 -0.649 -0.225
C 2.136 -0.745 0.085
O -0.077 -0.472 0.995
H -2.883 -0.062 3.429
H -1.172 -0.688 3.012
H -1.932 1.357 -1.029
H 1.152 -0.008 -2.857
H -0.259 0.777 -3.101
H 0.305 -1.569 -0.687
H 2.479 0.147 0.600
H 2.317 -1.618 0.711
H 2.706 -0.859 -0.836

Saddle point (Å), 0.61 eV above the start
C -1.944 -0.044 2.798
N -2.260 0.227 1.590
C -1.311 -0.019 0.618
C -1.284 0.551 -0.623
C -0.134 0.054 -1.249
N 0.316 0.319 -2.448
Cl 1.888 2.377 -1.201
C 0.499 -0.952 -0.330
C 1.948 -0.727 0.034
O -0.328 -0.884 0.860
H -2.689 0.124 3.565
H -0.968 -0.425 3.088
H -1.968 1.297 -0.984
H 1.316 0.223 -2.582
H -0.021 1.174 -2.867
H 0.342 -1.951 -0.743
H 2.099 0.291 0.383
H 2.243 -1.465 0.778
H 2.567 -0.858 -0.852

Product (Å), -0.07 eV from the start
C -2.318 -0.833 2.579
N -2.434 -0.052 1.573
C -1.381 -0.017 0.673
C -1.351 0.709 -0.468
C -0.086 0.440 -1.103
N 0.422 0.832 -2.211
Cl 2.795 -0.761 -3.105
C 0.667 -0.477 -0.159
C 1.907 0.169 0.416
O -0.273 -0.749 0.911
H -3.134 -0.865 3.289
H -1.446 -1.458 2.750
H -2.145 1.345 -0.815
H 1.758 0.033 -2.785
H -0.195 1.451 -2.728
H 0.898 -1.426 -0.638
H 1.648 1.109 0.900
H 2.371 -0.493 1.145
H 2.613 0.360 -0.389

Bond lengths, start to saddle to product (Å; atoms in order): C5-Cl7 1.88, 3.08, 3.71; N6-H14 1.01, 1.01, 1.66; Cl7-H14 2.82, 2.62, 1.34